Easiest reactions found, calculated (electronic energies, gas phase; relative to separate molecules; from a machine-learned potential, ±0.6 kcal/mol)

product, barrier, reaction energy (kcal/mol)

**C#N.C=C/C=C/C(C)C**
CC(C)C1C=CCC=N1	26.9	-23.7
CC(C)C1C=CCN=C1	30.6	-22.3
C=CC(C=N)C=C(C)C	36.1	-5.5
C=CC(C=C(C)C)N=C	44.9	+2.3
CC(C)C=C=CCC=N	45.3	+5.2
C/C=C/C(C#N)C(C)C	57.8	-27.6
CC(C)C/C=C/CC#N	59.2	-25.7
CC(C)[C@H]1[C@@H]2C=NC[C@@H]21	62.0	-15.8